Calculated reactions (electronic energies, gas phase; relative to separate molecules; closed-shell steps only)

product, barrier (kcal/mol)

CO/C=C\C(C)(C)F
C=C(C)/C=C\OC.F	55.0 ± 0.6  (loss of hydrogen fluoride)
COC=C=C(C)C.F	68.8 ± 0.6  (loss of hydrogen fluoride)
CC(C=O)C(C)(C)F	79.9 ± 0.6  ([1,3] shift of a group)
C=CC(C)(C)F.C=O	81.2 ± 2.1  (loss of formaldehyde)
CC(C)=CC=O.CF	88.6 ± 0.6  (loss of fluoromethane)
N=C1[C@]2(CN)CCC(=S)[C@]12Cl
N#CC1(CN)CCC(S)=C1Cl	18.5 ± 0.8
C=N.NC1=C2CCC(=S)C12Cl	57.8 ± 0.8
N#C[C@]1(CN)CCC(=S)[C@H]1Cl	61.7 ± 0.8
C1=N[C@H]2ON[C@@H]12.NC(=O)C1=CB1
NC(=O)C1=C[BH-]1[NH+]1OC2N=CC21	-4.9 ± 0.8  (addition)
NC(=O)C1=CB1ONC1C=NC1	42.9 ± 0.9
N/C(O)=C1\B[C@@H]1[C@]12C=N[C@H]1ON2	57.2 ± 0.9  (addition)
CC(=N)C(C)CN
C/C=C(\C)N.C=N	44.4 ± 0.5
C=C(C)C(C)=N.N	66.4 ± 0.5  (loss of ammonia)
CC#N.CCCN	101.9 ± 0.6
C.CC(C#N)CN	102.1 ± 0.5  (loss of methane)
C.CC1CNC1=N	102.5 ± 0.5  (loss of methane)
C=N.CCC(C)=N	103.3 ± 0.5